Reactions found by calculation (electronic energies, gas phase)

NB/C=C/C#C[NH:2]C=[NH:1]>>NB/C=C/C#C/[N:2]=C/[NH2:1]
broken N2–H3; formed N1–H3
ΔE = -2.9 ± 0.6 kcal/mol; activation energy 44.3 ± 0.6 kcal/mol

N=C[NH:1]C#C/C=[CH:2]/BN>>N=C[N:1]=C=C=C[CH2:2]BN
broken N1–H3; formed C2–H3
ΔE = +9.2 ± 0.6 kcal/mol; activation energy 71.6 ± 0.7 kcal/mol

N=C[NH:1]C#[C:2]/C=C/BN>>N=C[N:1]=C=[CH:2]/C=C/BN
broken N1–H3; formed C2–H3
ΔE = -6.3 ± 0.6 kcal/mol; activation energy 73.6 ± 0.6 kcal/mol

N=[CH:1]NC#C/C=[CH:2]/BN>>N=[C-:1][NH+]=C=C=C[CH2:2]BN
broken C1–H3; formed C2–H3
ΔE = +54.9 ± 2.1 kcal/mol; activation energy 85.7 ± 2.1 kcal/mol